Calculated reactions, lowest barriers found (electronic energies, gas phase; relative to separate molecules; products apart, ions in contact; closed-shell steps only)

product, reaction energy, barrier (kJ/mol)

# CB1NS1.OCN=C=C=S
CB1NSC(=C=NCO)S1	-301 ± 9	-14 ± 9

---

# CCC1CCC(C)(C)O1
C=C(C)CCC(O)CC	61 ± 2	274 ± 2
C/C=C/CCC(C)(C)O	46 ± 2	287 ± 2
C/C=C\CCC(C)(C)O	55 ± 2	291 ± 2

---

# N/C([S-])=N\CCl
[Cl-].[S-]C1=NC[NH2+]1	-15 ± 2	109 ± 2  (loss of chloride)

---

# CC[C@@H]1C[C@]1(C)SF
CCC(CF)C(C)=S	-77 ± 2	245 ± 2
CC/C=C(/C)CSF	-18 ± 2	262 ± 2
C=C(SF)C(C)CC	-17 ± 2	326 ± 9
C/C=C\C(C)(C)SF	-6 ± 2	354 ± 2
C[C@]1(S)C[C@H]1CCF	-33 ± 2	357 ± 9

---

# C=C=CCC(C)(CC)C(C)=O
C=CC(=C)O/C(C)=C(/C)CC	7 ± 2	211 ± 2  ([3,3] sigmatropic shift)
C=C=CCC(C)CC.C=C=O	120 ± 2	385 ± 2  (loss of ketene)

---

# CCCCC(C)N(N)O
CCCCC(C)N=N.O	-74 ± 3	154 ± 3  (loss of water)

---

# C=C1CC(=O)S1.OC1CSCO1
C=C(S)CC(=O)OC1CSCO1	-83 ± 4	153 ± 4
C[C@@]1(O[C@@H]2CSCO2)CC(=O)S1	-83 ± 4	205 ± 4  (addition)
O=C1C[C@@H](CO[C@H]2CSCO2)S1	-67 ± 4	268 ± 4  (addition)
C=C(CC=O)SOC1CSCO1	45 ± 4	324 ± 9

---

# CC1=C(CF)C(C)OC1
C=C1COC(C)C1=C.F	57 ± 3	252 ± 3  (loss of hydrogen fluoride)
C=C/C(CF)=C(/C)CO	61 ± 3	286 ± 3
C/C=C(/CF)C(C)C=O	11 ± 3	309 ± 3
C=C1C(C)=COC1C.F	14 ± 3	312 ± 3  (loss of hydrogen fluoride)
C.Cc1cocc1CF	12 ± 3	316 ± 3  (loss of methane)